Ring closure (ring of 4): 10 computed examples (electronic energies, gas phase; closed-shell steps only; from a machine-learned potential)

(barrier; kcal/mol)
CCC(=C=C(F)Br)N=N>>CCC1=NN/C1=C(\F)Br  35.1 ± 0.6
CO/C=C/[N+](=O)[O-]>>COC1C=[N+]([O-])O1  37.6 ± 0.5
O=[N+]([O-])/C=C/OCBr>>[O-][N+]1=CC(OCBr)O1  40.5 ± 0.6
C=C(C)/C=C/OC>>COC1C=C(C)C1  40.6 ± 0.3
C=NC1=C(C)CCCC1CC>>CC[C@H]1CCC[C@@]2(C)CN=C12  40.6 ± 0.8
C=C(Br)/C(N)=C\Cl>>NC1=C(Br)CC1Cl  41.6 ± 0.5
C=C(C)/C(N)=C/C>>CC1=C(N)C(C)C1  42.1 ± 0.5
C=C(N)/C=C/CBr>>NC1=CC(CBr)C1  42.9 ± 0.5
C/C=C/c1cc(=S)so1>>C[C@H]1C=C2OSC(=S)[C@@H]21  56.5 ± 0.6
COc1ccc(/C=C/OCO)cc1>>COC1=C[C@H]2C(=C[C@@H]2OCO)C=C1  58.8 ± 0.6